Isomers by computed energy, kcal/mol (gas phase, no zero-point energy; best shapes found; ±0.7 kcal/mol)

C/N=C(/COC)S(C)(=O)=O < CN1COCC1=S(C)(=O)O < C=NC(COC)=S(C)(=O)O < C=S(=O)(O)/C(COC)=N\C
0, 34, 40, 45

---

C/N=C(/C)c1ccncc1 ≈ C=C(NC)c1ccncc1 < C=[NH+][C-](C)c1ccncc1 < C=N/C(C)=C1/C=CN=CC1 < C=N[C@@]1(C)C2=CC=NC[C@H]21 < C/N=C(/C)C1=C=CN=CC1
0, 0, 23, 27, 63, 74

---

C/N=C(\Cc1cccs1)P(C)C < C=C=CC(=S)C/C(=N\C)P(C)C ≈ C/N=C(\C=C=C/C=C\S)P(C)C < C/N=C(\CC=C=CC=S)P(C)C < C/N=C1\C[C@@H]2C=C[C@@H](CP1C)S2 < CP(C)C1=NC[C@@H]2C=C[C@@H](C1)S2
0, 45, 45, 47, 58, 77

---

CS/C=C1\C=CCCC1 < C=CC/C(C=C)=C\SC < CS[C]C1C=CCCC1 < CS[C@@H]1C2=C[C@H]1CCC2
0, 23, 49, 59

---

C=NC(F)C(=O)Br < FC1=C(Br)OCN1 < FC1(Br)[C]OCN1
0, 19, 46

---

C=C(C)/C=C/C(=C)C=O < CC1=C/C(=C(\C)C=O)C1 < C=C(C)/C=C\C(=C)C=O < C=C(C)C=C=C(C)C=O < CC(C)=CC1=C(C)C1=O
0, 5, 6, 10, 15